Computed reactions, easiest found (gas phase, no zero-point energy; products apart; from a machine-learned potential, ±1 kcal/mol)

**N=C(CC(N)=O)OCc1ccccc1**
→ N=C([O-])CC(=[NH2+])OCc1ccccc1: ΔE = 45.0 kcal/mol   barrier 48.6 kcal/mol  ([1,5] hydrogen shift)
→ NC(=O)/C=C(/N)OCc1ccccc1: ΔE = 10.3 kcal/mol   barrier 62.4 kcal/mol  ([1,3] hydrogen shift)
→ N#CCC(N)=O.OCc1ccccc1: ΔE = 13.3 kcal/mol   barrier 63.6 kcal/mol